Calculated relative energies of isomers, kJ/mol (gas phase, no zero-point energy; best shapes found; machine-learned potential, ±3 kJ/mol)

CNC(=O)CC(N)OC < CNC(=O)C(N)COC < C/N=C(/O)C(N)COC < CN/C(O)=C(\N)COC < CN[C@@]1(O)N[C@H]1COC < C[NH2+][C@@]1([O-])N[C@@H]1COC
0, 21, 97, 132, 187, 274

---

NC(=O)CNC(=O)C(N)CO < N=C(O)CNC(=O)C(N)CO < N/C(O)=C\NC(=O)C(N)CO
0, 61, 101